Calculated barriers (electronic energies, gas phase; relative to the pair in contact; ±1 kcal/mol)

Reactant: CC(=O)OC1=CC(=O)NC1=O.[Cl-]
Product: CC(=O)Cl.O=C1C=C([O-])C(=O)N1
Barrier: 10.7 kcal/mol

Reactant: O=C1C=C(c2ccncc2)C(=O)N1.[Cl-]
Product: O=C1NC([O-])=C(c2ccncc2)C1Cl
Barrier: 5.8 kcal/mol

Reactant: O=C1C=C(c2ccncc2)C(=O)N1.[Cl-]
Product: O=C=NC(=O)/C=C/c1ccncc1.[Cl-]
Barrier: 49.3 kcal/mol